Calculated reactions, lowest barriers found (electronic energies, gas phase; products apart; closed-shell steps only)

Reactions of CN1OCCC1Cl

| product | barrier (kJ/mol) | reaction energy (kJ/mol) | kind |
|---|---|---|---|
| CN1C=CCO1.Cl | 126 ± 2 | 90 ± 2 | loss of hydrogen chloride |
| C=NC(Cl)CCO | 249 ± 2 | -95 ± 2 |  |
| C1=NOCC1.CCl | 320 ± 2 | 41 ± 2 | loss of chloromethane |
| C=CC(Cl)N(C)O | 350 ± 2 | 45 ± 2 |  |

Reactions of C/C(CN1CC1)=N/N

| product | barrier (kJ/mol) | reaction energy (kJ/mol) | kind |
|---|---|---|---|
| C1=NC1.C=C(C)NN | 292 ± 2 | 158 ± 2 |  |
| C/C(C[NH+]1[CH-]C1)=N/N | 295 ± 2 | 198 ± 2 | [1,2] hydrogen shift |

Reactions of C/C=C/C1CSCON1

| product | barrier (kJ/mol) | reaction energy (kJ/mol) | kind |
|---|---|---|---|
| C/C=C/C1CSC[NH+]1[O-] | 219 ± 9 | 50 ± 3 | [1,2] shift of a group |

Reactions of N=C1CC=CC(N)=N1

| product | barrier (kJ/mol) | reaction energy (kJ/mol) | kind |
|---|---|---|---|
| N=C1C=CCC(=N)N1 | 191 ± 2 | -7 ± 2 | [1,3] hydrogen shift |
| C=C/C=C(/N)N=C=N | 192 ± 2 | 121 ± 2 | ring opening |
| N=c1cccc(N)[nH]1 | 243 ± 2 | -22 ± 2 | [1,5] hydrogen shift |
| N#CC/C=C\C(=N)N | 249 ± 2 | 44 ± 2 |  |
| C=CCC(=N)N=C=N | 362 ± 2 | 113 ± 2 |  |
| N=C1C=C[C@@H]2[C@@H](N)N12 | 390 ± 2 | 138 ± 2 |  |